Isomers by computed energy, kcal/mol (gas phase, no zero-point energy; best shapes found; ±0.6 kcal/mol)

C/C(S)=C1\C(=S)PN1N < CC(=S)C(=C=S)N(N)P < NN(P)/C(C=S)=C1/CS1 < CC(=S)C(=C=S)N([NH3+])[PH-]
0, 10, 18, 54

---

C=C1CC([SiH2]O)C1=C < C=C1C[SiH2]C=C1CO < O=C[C@H]1[C@@H]2C[SiH2][C@H]1C2 < OCC1=C2C[SiH2]C1C2
0, 9, 16, 79